Lowest calculated barriers found (gas phase, electronic energies; products apart; closed-shell steps only)

Reactions of CC1CN(C)CCS1
1. CC1C[NH+](C)C[CH-]S1; ΔE 290 ± 2 kJ/mol, barrier 317 ± 2 kJ/mol  (hydrogen shift)
2. C=CN(C)CC(C)S; ΔE 73 ± 2 kJ/mol, barrier 330 ± 9 kJ/mol
3. C/C=C/N(C)CCS; ΔE 75 ± 2 kJ/mol, barrier 331 ± 9 kJ/mol
4. C[C@@H]1CN(C)[C@H](C)S1; ΔE 1 ± 2 kJ/mol, barrier 343 ± 2 kJ/mol
5. C=CCN(C)CCS; ΔE 100 ± 2 kJ/mol, barrier 347 ± 3 kJ/mol
6. [CH2-][NH+]1CCSC(C)C1; ΔE 254 ± 2 kJ/mol, barrier 361 ± 2 kJ/mol  ([1,2] hydrogen shift)
7. CN1CCCSCC1; ΔE 31 ± 2 kJ/mol, barrier 455 ± 2 kJ/mol

Reactions of C[C@@H]1C[C@]1(O)C=O
1. C=CC/C(O)=C\O; ΔE 28 ± 1 kJ/mol, barrier 147 ± 1 kJ/mol
2. CCCC(O)=C=O; ΔE 28 ± 1 kJ/mol, barrier 215 ± 2 kJ/mol
3. CC(C)C(O)=C=O; ΔE 21 ± 1 kJ/mol, barrier 218 ± 2 kJ/mol
4. CC/C=C(/O)C=O; ΔE -47 ± 1 kJ/mol, barrier 236 ± 8 kJ/mol
5. CC(C)=C(O)C=O; ΔE -64 ± 1 kJ/mol, barrier 239 ± 9 kJ/mol
6. C=CC/C(O)=C/O; ΔE 14 ± 1 kJ/mol, barrier 262 ± 1 kJ/mol
7. CC(C)C(=O)C=O; ΔE -61 ± 1 kJ/mol, barrier 315 ± 2 kJ/mol

Reactions of CC(C)[C@@]1(F)CPC[C@H]1F
1. CC(C)C1=CPCC1F.F; ΔE 57 ± 3 kJ/mol, barrier 234 ± 3 kJ/mol  (loss of hydrogen fluoride)
2. CC(C)C1(F)C=CPC1.F; ΔE 58 ± 3 kJ/mol, barrier 249 ± 3 kJ/mol  (loss of hydrogen fluoride)
3. CC(C)[C@]12CP1C[C@H]2F.F; ΔE 91 ± 3 kJ/mol, barrier 279 ± 3 kJ/mol  (loss of hydrogen fluoride)
4. CC(C)C1=C(F)CPC1.F; ΔE 57 ± 3 kJ/mol, barrier 279 ± 3 kJ/mol  (loss of hydrogen fluoride)
5. CC(C)=C1CPCC1F.F; ΔE 60 ± 3 kJ/mol, barrier 281 ± 3 kJ/mol  (loss of hydrogen fluoride)
6. CC(C)[C@@]1(F)CP2C[C@@H]21.F; ΔE 89 ± 3 kJ/mol, barrier 300 ± 3 kJ/mol  (loss of hydrogen fluoride)
7. C=PC[C@@H](F)[C@@H](F)C(C)C; ΔE 97 ± 3 kJ/mol, barrier 375 ± 9 kJ/mol

Reactions of CCC(C)(N=N)C(O)(O)NN
1. CC/C(C)=N/N.NN=C(O)O; ΔE -13 ± 3 kJ/mol, barrier 136 ± 3 kJ/mol
2. C/C(=N/N)C(O)(O)NN.C=C; ΔE 72 ± 3 kJ/mol, barrier 196 ± 3 kJ/mol  (loss of ethylene)
3. CCC(C)(N=N)/C(O)=N/N.O; ΔE 14 ± 3 kJ/mol, barrier 228 ± 3 kJ/mol  (loss of water)

Reactions of C=C=CC1(O)NNCCC1=N
1. C#CC.N=C1CCNNC1=O; ΔE 27 ± 3 kJ/mol, barrier 220 ± 3 kJ/mol
2. C=C=CC1(O)[NH2+]N[CH-]CC1=N; ΔE 306 ± 3 kJ/mol, barrier 314 ± 3 kJ/mol  (hydrogen shift)

Reactions of CC/C=C/C#CF
1. C/C=C/C=C=CF; ΔE -64 ± 2 kJ/mol, barrier 297 ± 2 kJ/mol  ([1,5] hydrogen shift)
2. FC=C=CC1CC1; ΔE -20 ± 2 kJ/mol, barrier 309 ± 2 kJ/mol